Computed reactions and their energies (gas phase, electronic energies; products apart; closed-shell steps only; machine-learned potential, ±0.6 kcal/mol)

**O=S1(=O)CCC=C1CO**

| product | reaction energy (kcal/mol) | kind |
|---|---|---|
| O=S1(O)=C(CO)C=CC1 | 44 | [1,5] hydrogen shift |
| O=S1(O)=CCC=C1CO | 45 | [1,3] hydrogen shift |
| C/C=C\C1(CO)OS1=O | 26 |  |
| C=O.O=S1(=O)C=CCC1 | 22 | loss of formaldehyde |